Computed reactions and their energies (gas phase, no zero-point energy; closed-shell steps only; ±0.8 kcal/mol)

Cc1ccc(C2C[S:2][CH2:1][S:3]2)cc1 → Cc1ccc(C2C[S+:2]([CH2-:1])[S:3]2)cc1 ([1,2] shift of a group): broken C1-S3; formed S2-S3; reaction energy 43.6 kcal/mol

Cc1ccc(C2C[S:2][CH2:1][S:3]2)cc1 → Cc1ccc(C2C[S:2][S+:3]2[CH2-:1])cc1 ([1,2] shift of a group): broken C1-S2; formed S2-S3; reaction energy 43.0 kcal/mol

Cc1ccc([CH:3]2SC[S:1][CH2:2]2)cc1 → Cc1ccc([C:3](SC[SH:1])=[CH2:2])cc1 (rearrangement): broken S1-C2, C3-H4; formed S1-H4; reaction energy 15.5 kcal/mol

c1c[c:1]([CH3:2])[cH:3]cc1C1CSCS1 → C1=C[C@@H:1]2[CH2:2][C@@H:3]2C=C1[C@H]1CSCS1 (rearrangement): broken C2-H4; formed C1-H4, C2-C3; reaction energy 37.1 kcal/mol